Computed reactions and their energies (gas phase, no zero-point energy; relative to separate molecules; ±2 kJ/mol)

**C=C/C=C\Cc1ccccc1.O=[O+][O-]**
- C(=C/C1COOO1)/Cc1ccccc1: reaction energy -219 kJ/mol  ([3+2] cycloaddition)
- OOO/C=C\C=C/Cc1ccccc1: reaction energy -190 kJ/mol  (addition)